[R]CC(=O)NC ([1,3] hydrogen shift): calculated barriers for 34 substituents R (electronic energies, gas phase; closed-shell steps only; lowest routes found; from a machine-learned potential)

R = trifluoromethoxy: CNC(=O)COC(F)(F)F → CN/C(O)=C\OC(F)(F)F

barrier, reaction energy (kJ/mol)
- methoxycarbonyl  234 ± 3  55 ± 3
- carbamoyl  238 ± 2  65 ± 2
- cyano  241 ± 2  72 ± 2
- methylsulfonyl  242 ± 3  78 ± 3
- methylsulfinyl  244 ± 2  106 ± 2
- trifluoromethyl  249 ± 3  97 ± 3
- chloromethyl  253 ± 2  100 ± 2
- ethynyl  253 ± 2  81 ± 2
- methylsulfonyloxy  255 ± 3  114 ± 3
- mercapto  257 ± 2  92 ± 2
- fluoromethyl  257 ± 2  103 ± 2
- vinyl  258 ± 2  89 ± 2
- methylthio  258 ± 2  94 ± 2
- propynyl  258 ± 2  85 ± 2
- dimethylphosphino  261 ± 2  89 ± 2
- cyanomethyl  261 ± 2  109 ± 2
- difluoromethyl  261 ± 2  106 ± 2
- bromo  261 ± 2  109 ± 2
- 2-furyl  262 ± 3  86 ± 3
- chloro  266 ± 2  109 ± 2
- aminomethyl  267 ± 2  109 ± 2
- 2-oxopropyl  267 ± 3  106 ± 3
- isopropenyl  267 ± 2  103 ± 2
- phosphono  268 ± 3  101 ± 3
- methoxymethyl  269 ± 2  108 ± 2
- allyl  270 ± 2  108 ± 2
- trifluoromethoxy  270 ± 3  116 ± 3
- hydroxymethyl  273 ± 2  114 ± 2
- amino  278 ± 2  110 ± 2
- H  279 ± 1  101 ± 1
- dimethylamino  282 ± 2  111 ± 2
- hydroxy  284 ± 2  120 ± 2
- methoxy  286 ± 2  121 ± 2
- fluoro  289 ± 2  126 ± 2